Calculated reactions, lowest barriers found (gas phase, electronic energies; closed-shell steps only; ±0.9 kcal/mol)

CC(=O)CCC(C#N)c1ccco1

| product | reaction energy (kcal/mol) | barrier (kcal/mol) | kind |
|---|---|---|---|
| CC1=CC[C@@H](C#N)[C@@]2(CC=CO2)O1 | +7.7 | 61.4 |  |
| CC(=O)CCC(=C=C/C=C\O)C#N | +33.4 | 85.1 |  |